Calculated reactions, lowest barriers found (gas phase, no zero-point energy; products apart, ions in contact; closed-shell steps only; from a machine-learned potential)

reaction, barrier, reaction energy (kcal/mol)
FCNC#CC1=CC1>>C=NC#CC1=CC1.F,53.4 ± 0.6,14.6 ± 0.6
FCNC#CC1=CC1>>FCN=C=C=C1CC1,67.7 ± 0.6,-10.4 ± 0.6
FCNC#CC1=CC1>>C=CC#C/C=N/CF,74.4 ± 0.6,-36.5 ± 0.6
FCNC#CC1=CC1>>FCNC=C=C1C=C1,78.7 ± 0.6,4.7 ± 0.6
NC[SH+]CCF>>FCC[NH2+]CS,48.5 ± 0.4,-12.7 ± 0.4
NC[SH+]CCF>>[H][H].[NH2+]=CSCCF,65.1 ± 0.5,4.5 ± 0.4
CC(N(C)C)N(C)O>>C=NC(C)N(C)C.O,61.7 ± 0.6,-21.0 ± 0.6
CC(N(C)C)N(C)O>>C/N=C(/C)N(C)C.O,63.1 ± 0.6,-26.2 ± 0.6
CC(N(C)C)N(C)O>>C/C=N/C.C=NC.O,80.4 ± 0.6,-7.3 ± 0.6
CC(N(C)C)N(C)O>>CN(C)C(O)N(C)C,86.0 ± 0.6,-30.1 ± 0.6
CC(N(C)C)N(C)O>>CN(C)C1CN1C.O,86.3 ± 2.1,-5.3 ± 0.6
CC(N(C)C)N(C)O>>CCN(C)C.CN=O,98.4 ± 0.6,25.8 ± 0.6
C#CC(F)C1=NCC1>>C#CC(F)C(=C)N=C,35.4 ± 0.6,-2.7 ± 0.6
C#CC(F)C1=NCC1>>C=C1[C@@H](F)[C@@]12CC=N2,52.2 ± 0.6,8.1 ± 0.6
C#CC(F)C1=NCC1>>C#CC(F)C#N.C=C,53.8 ± 2.1,7.7 ± 0.6
C#CC(F)C1=NCC1>>C#C.F/C=C1\CC=N1,80.8 ± 0.6,27.9 ± 0.6
COCN(N)C=C=N>>COC/N=C\C#N.N,32.3 ± 0.6,-33.7 ± 0.6
COCN(N)C=C=N>>C#CN.COCN=N,55.2 ± 0.6,26.2 ± 0.6
COCN(N)C=C=N>>COC/N=C/C#N.N,56.9 ± 2.1,-35.5 ± 0.6
COCN(N)C=C=N>>COCN([NH3+])C#C[NH-],60.1 ± 0.6,54.0 ± 0.6
COCN(N)C=C=N>>C#CN.CO/C=N\N,61.5 ± 0.6,14.0 ± 0.6
COCN(N)C=C=N>>CO[CH-]N([NH3+])C=C=N,74.6 ± 0.6,72.5 ± 0.6
CC(Cl)C1(N)CC1>>CC1CCC1=N.Cl,44.2 ± 0.5,11.8 ± 0.5
CC(Cl)C1(N)CC1>>C=CC1(N)CC1.Cl,51.1 ± 0.5,23.2 ± 0.5
CC(Cl)C1(N)CC1>>CCC(=N)C(C)Cl,63.9 ± 0.5,-10.8 ± 0.5
CC(Cl)C1(N)CC1>>C=C[C@@H](N)[C@@H](C)Cl,65.1 ± 0.5,-2.9 ± 0.5
CC(Cl)C1(N)CC1>>C=C[C@@H](N)[C@H](C)Cl,67.7 ± 0.5,-2.9 ± 0.5
CC(Cl)C1(N)CC1>>C[C-](Cl)C1([NH3+])CC1,72.9 ± 0.5,69.6 ± 0.5
CC(Cl)C1(N)CC1>>C[C@@H](Cl)[C@]1([NH3+])[CH-]C1,73.4 ± 0.5,70.4 ± 0.5
CC(Cl)C1(N)CC1>>CCCl.N=C1CC1,115.3 ± 0.5,35.8 ± 0.5
CC1SCC1(C)C>>C=CC(C)(C)CS,58.7 ± 2.1,6.3 ± 0.5
CC1SCC1(C)C>>C=C(C)C.CC=S,64.7 ± 2.1,25.7 ± 0.5
CC1SCC1(C)C>>CC(C)C1(C)CS1,75.5 ± 0.5,-0.9 ± 0.5
CC1SCC1(C)C>>C=C(C)CSCC,95.8 ± 0.5,4.6 ± 0.5
CCC(=C=O)C(C)(F)CN>>C=C(CN)C(=C=O)CC.F,45.8 ± 0.7,13.1 ± 0.7
CCC(=C=O)C(C)(F)CN>>CCC(=C=O)/C(C)=C\N.F,52.3 ± 0.7,9.3 ± 0.7
CCC(=C=O)C(C)(F)CN>>C=N.CC/C(C=O)=C(\C)F,66.1 ± 0.7,20.3 ± 0.7
CCC(=C=O)C(C)(F)CN>>CC[C@@]1(C=O)NC[C@@]1(C)F,71.8 ± 2.1,6.7 ± 0.7
CCC(=C=O)C(C)(F)CN>>C=C(F)CN.CCC#CO,72.6 ± 0.7,56.9 ± 0.7
CCC(=C=O)C(C)(F)CN>>C=C.CC(F)(C#CO)CN,73.7 ± 0.7,58.2 ± 0.7
CCC(=C=O)C(C)(F)CN>>CC[C@@H]1C(=O)C[C@]1(F)CN,75.6 ± 0.7,-1.9 ± 0.7